Computed activation energies (gas phase, electronic energies; relative to separate molecules; closed-shell steps only; ±0.8 kcal/mol)

reactant: CC(=O)ON(C(=O)O)S(C)=O
product: CC(=O)ON(C(=O)[O-])[S+](C)O
barrier: 21 kcal/mol

reactant: CC(=O)ON(C(=O)O)S(C)=O
product: [CH2-][S+]1OC(C)(O)ON1C(=O)O
barrier: 59 kcal/mol

---

reactant: C=C(C)C(=C=C(F)C#N)OC
product: [C-]#[N+]C(F)=C=C(OC)C(=C)C
barrier: 57 kcal/mol

reactant: C=C(C)C(=C=C(F)C#N)OC
product: COC1=C2C(F)=C=NCC12C
barrier: 72 kcal/mol

reactant: C=C(C)C(=C=C(F)C#N)OC
product: C=C(C)N=C=C(F)C#COC
barrier: 100 kcal/mol

---

reactant: COCC(C)(N)C#CC=N
product: C#CC=N.COCC(C)=N
barrier: 67 kcal/mol

reactant: COCC(C)(N)C#CC=N
product: C=C(C#CC=N)COC.N
barrier: 75 kcal/mol

reactant: COCC(C)(N)C#CC=N
product: C#CC(C)(N)COC.C#N
barrier: 89 kcal/mol

---

reactant: C#CSCC.N=C1SC1F
product: C#CSCC.N#CC(F)S
barrier: 27 kcal/mol

reactant: C#CSCC.N=C1SC1F
product: CC[S+]=C=CC(F)C(=N)[S-]
barrier: 28 kcal/mol

---

reactant: CC(C)N(Oc1ccccc1)C(=O)O
product: CC1(C)C2C=CCC=C2ON1C(=O)O
barrier: 110 kcal/mol

---

reactant: C#CC(=S)C=S.CCCC(N)=O
product: CCCC(=[NH2+])OC=C=C([S-])C=S
barrier: 14 kcal/mol

reactant: C#CC(=S)C=S.CCCC(N)=O
product: C#CC(S)(C=S)OC(=N)CCC
barrier: 19 kcal/mol

reactant: C#CC(=S)C=S.CCCC(N)=O
product: C#CC(=C=S)SC(N)(O)CCC
barrier: 30 kcal/mol

reactant: C#CC(=S)C=S.CCCC(N)=O
product: C#CC(=S)C(S)O/C(N)=C\CC
barrier: 31 kcal/mol

reactant: C#CC(=S)C=S.CCCC(N)=O
product: C#CC(=S)CSOC(=N)CCC
barrier: 33 kcal/mol

reactant: C#CC(=S)C=S.CCCC(N)=O
product: C#C/C(S)=C\SNC(=O)CCC
barrier: 46 kcal/mol